Isomers by computed energy, kJ/mol (gas phase, no zero-point energy; best shapes found; machine-learned potential)

isomer,energy
N=CC(=O)CO,0
N=CC(O)C=O,13 ± 2
N=CC1(O)CO1,70 ± 2
N=C=C(O)CO,108 ± 2
OCC1(O)C=N1,127 ± 2

isomer,energy
NCc1cc(=O)[nH]c(=O)[nH]1,0
NCc1cc(=O)[nH]c(O)n1,51 ± 3
NCC1=NC(=O)NC(=O)C1,72 ± 3
N/C=C1\C=C(O)NC(=O)N1,106 ± 3
N=C(O)/C=C(/CN)N=C=O,157 ± 3
NCC1=CC(=O)[NH2+]C([O-])=N1,194 ± 3

isomer,energy
ClCC1=CNCCC1,0
ClC1=CNCCCC1,27 ± 2
C=CCCC(Cl)C=N,70 ± 2
C=CCC/C(Cl)=C\N,77 ± 2
C=N/C=C(/Cl)CCC,77 ± 2

isomer,energy
C1=C2CSC2=CC1,0
C1=CC2=C(C1)SC2,9 ± 2
C1=CC2=C(C1)CS2,11 ± 2

isomer,energy
COP(=O)(OC)OCC(=O)NCN,0
COP(=O)(OC)N(CN)C(=O)CO,44 ± 4
COP1(O)(OC)OCC(=O)N1CN,78 ± 4
COP1(O)(OC)OC=C(NCN)O1,166 ± 4
COP1(O)(OCC(=O)NCN)CO1,208 ± 4

isomer,energy
O=C(Cc1cccs1)NCCF,0
O=C1C[C@@H]2SC=C[C@H]2N1CCF,81 ± 4
O/C(=C/c1cccs1)NCCF,94 ± 4
O=C1CC2(CC=CS2)N1CCF,102 ± 4
[O-]/C(=C/c1cccs1)[NH2+]CCF,162 ± 4